Calculated reactions (gas phase, electronic energies; machine-learned potential, ±3 kJ/mol)

reaction, barrier (kJ/mol)
CC(CBr)C(O)=C=CO>>CC(CBr)C(=O)/C=C/O  167
CC(CBr)C(O)=C=CO>>CC(CBr)/C(O)=C\C=O  174
CC(CBr)C(O)=C=CO>>C#CC(=O)C(C)CBr.O  182
CC(CBr)C(O)=C=CO>>CC(C#CC=O)CBr.O  204
CC(CBr)C(O)=C=CO>>Br.C=C(C)C(O)=C=CO  241
CC(CBr)C(O)=C=CO>>C#C/C(O)=C(/C)CBr.O  279
CC(CBr)C(O)=C=CO>>C/C=C/Br.OC#CCO  286
CC(CBr)C(O)=C=CO>>CCCBr.O=C=C=CO  391